Easiest calculated reactions found for N#CCCCl, by partner (gas phase, no zero-point energy; relative to separate molecules; closed-shell steps only; ±0.5 kcal/mol)

barrier and reaction energy in kcal/mol
acetic acid → CC(=O)OC(=N)CCCl   21   -2
phosphaethene → CPN=C=CCCl   27   -9
1-methoxybutadiene → COC1C=CCN=C1CCCl   32   -17
hydrogen chloride → N=C(Cl)CCCl   35   -4
water → N=C(O)CCCl   55   -10